[1,2] hydrogen shift: 6 computed examples (gas phase, electronic energies; closed-shell steps only)

barrier, reaction energy in kcal/mol
[c-]1cccc[nH+]1>>c1ccncc1  44.9 ± 0.4  -43.6 ± 0.4
N#COC1=NNC1>>N#COC1[CH-][NH+]=N1  55.5 ± 0.6  26.9 ± 0.5
FC#CC1=C(F)CO1>>FC#C[C-]1[O+]=CC1F  65.3 ± 0.6  44.2 ± 2.1
C[C@@]12C[C@@H]1C=NO2>>C[C@@]12C[C@@H]1[C]NO2  71.4 ± 0.5  34.1 ± 0.5
C=NC#CC1CO1>>C=N[C]/C=C1\CO1  73.6 ± 0.5  11.5 ± 0.5
CC1C=NOCC1=O>>CC1[C]NOCC1=O  76.7 ± 0.6  33.1 ± 0.6